Computed reactions and their energies (gas phase, no zero-point energy; reactants and products apart; closed-shell steps only; from a machine-learned potential, ±2 kJ/mol)

CC(=O)NOC(F)(F)F

| product | reaction energy (kJ/mol) | kind |
|---|---|---|
| C/C(O)=N\OC(F)(F)F | +11 | [1,3] hydrogen shift |
| CC1=NOC(F)(F)O1.F | +23 | loss of hydrogen fluoride |
| CNC(=O)OC(F)(F)F | -174 |  |
| C=C(O)NOC(F)(F)F | +84 | [1,3] hydrogen shift |
| C.O=C=NOC(F)(F)F | +117 | loss of methane |

C[C@H](F)[C@@]1(C)C[C@H]1N

| product | reaction energy (kJ/mol) | kind |
|---|---|---|
| CC(F)C(C)(C)C=N | -48 |  |

BC(C)O[SiH2][SiH3]

| product | reaction energy (kJ/mol) | kind |
|---|---|---|
| [BH3-]C/C=[O+]/[SiH2][SiH3] | +64 |  |

C=C(S)[C@H]1[C@@H](C)N1C

| product | reaction energy (kJ/mol) | kind |
|---|---|---|
| C=CN(C)/C=C(\C)S | -33 |  |
| C=CN(C)/C=C(/C)S | -32 |  |
| CC(=S)[C@H]1[C@@H](C)N1C | -15 | [1,3] hydrogen shift |
| C=NC(C)/C=C(/C)S | -55 |  |
| C=CC(NC)C(=C)S | -23 |  |

C/C(S)=C(\Cl)CBr

| product | reaction energy (kJ/mol) | kind |
|---|---|---|
| Br.C=C(Cl)C(C)=S | +75 | loss of hydrogen bromide |
| Br.C=C(S)C(=C)Cl | +90 | loss of hydrogen bromide |
| CC(=S)/C(Cl)=C\Br.[H][H] | +174 | loss of hydrogen |

CC(C)=C(N)/C(C)=N\C=O

| product | reaction energy (kJ/mol) | kind |
|---|---|---|
| CC1=NC(O)NC1=C(C)C | -33 |  |

O=C1CCOC=CC1(O)Cl

| product | reaction energy (kJ/mol) | kind |
|---|---|---|
| Cl.O=C1C=COCCC1=O | +51 | loss of hydrogen chloride |
| O=C/C=C(/O)C(=O)CCCl | 0 |  |
| C=CC(=O)C(O)(Cl)CC=O | +7 |  |
| C=CC(=O)C(O)(Cl)/C=C\O | +24 |  |
| CCO/C=C\C(=O)Cl.[C-]#[O+] | +21 | loss of carbon monoxide |

C#CC/N=N\C.O/C=C\C1=CC1

| product | reaction energy (kJ/mol) | kind |
|---|---|---|
| C#CCN1[C@H]2CC2=C[C@H](O)N1C | -118 | [4+2] cycloaddition |
| C#C/C=N/N(C)C1(/C=C\O)CC1 | -238 | addition |
| C=C(C/N=N\C)C(C=O)C1=CC1 | -163 | addition |

C[C@H]1C[C@@](C)(CF)O1

| product | reaction energy (kJ/mol) | kind |
|---|---|---|
| C=C(C)CF.CC=O | +46 | retro-[2+2] cycloaddition |
| C=C(CF)CC(C)O | -12 |  |
| C=CCC(C)(O)CF | -18 |  |
| C[C@H]1[CH-][C@@](C)(CF)[OH+]1 | +359 | hydrogen shift |
| C/C(=C\C(C)O)CF | -12 |  |

C[Si](C)(Br)C(=O)CN

| product | reaction energy (kJ/mol) | kind |
|---|---|---|
| C[Si](C)(Br)C1(O)CN1 | +64 |  |
| C[Si](C)(Br)/C(O)=C\N | +19 | [1,3] hydrogen shift |
| C[C-](CN)/[O+]=[Si](/C)Br | +125 |  |
| C=N.C[SiH](C)Br.[C-]#[O+] | +119 |  |
| Br.C=[Si](C)C(=O)CN | +336 | loss of hydrogen bromide |

CC(=N)/C(Cl)=C\N

| product | reaction energy (kJ/mol) | kind |
|---|---|---|
| C/C(N)=C(\Cl)C=N | 0 | [1,5] hydrogen shift |
| C=C(N)/C(Cl)=C\N | +38 | [1,3] hydrogen shift |
| C=C(N)C(Cl)C=N | +49 |  |
| C.N#C/C(Cl)=C\N | +50 | loss of methane |

C=CC(C)/N=C/C(C)=O

| product | reaction energy (kJ/mol) | kind |
|---|---|---|
| C/C=C/C.CC(=O)C#N | +29 |  |
| C/C=C\C.CC(=O)C#N | +33 |  |
| CC(=O)C1CCC(C)=N1 | -105 |  |
| C#C.C/C=N/CC(C)=O | +164 | loss of acetylene |
| C=CC(C)N=C=C(C)O | +115 | [1,3] hydrogen shift |